Loss of acetylene: 5 computed examples (gas phase, no zero-point energy; relative to the pair in contact; products in contact; closed-shell steps only)

barrier, reaction energy in kcal/mol
C=C/C=C/C#CC.[Br-]>>C#C.C=CC#CC.[Br-]  128.2 ± 0.6  34.1 ± 0.6
C#CC(=C)C.[F-]>>C#C.C#CC.[F-]  63.6 ± 0.4  20.5 ± 0.4
C=C/C=C/N(C)C.O=P([O-])(O)O>>C#C.C=CN(C)C.O=P([O-])(O)O  117.6 ± 0.9  44.5 ± 0.8
C=C/C=C/C=C.[Br-]>>C#C.C=CC=C.[Br-]  130.7 ± 0.5  35.0 ± 0.5
C=C/C=C/C(C)=O.[Cl-]>>C#C.C=CC(C)=O.[Cl-]  121.2 ± 0.6  35.4 ± 0.6